Computed reactions, easiest found (electronic energies, gas phase; products apart; machine-learned potential, ±1.9 kJ/mol)

reaction, barrier, reaction energy (kJ/mol)
CC(O)(O)C#CC(=C=O)CO >> C=O.CC(O)(O)C=C=C=C=O  213  95
CC(O)(O)C#CC(=C=O)CO >> CC(O)=C=C=C(CO)C(=O)O  239  -74
CC(O)(O)C#CC(=C=O)CO >> C#CC(=C=O)CO.CC(=O)O  256  -11
CC(O)(O)C#CC(=C=O)CO >> CC(O)(O)/C=C1\C(=O)\C1=C/O  280  45
CC(O)(O)C#CC(=C=O)CO >> C=O.CC(O)(O)C#CC=C=O  284  82